Computed reactions, easiest found (gas phase, electronic energies; relative to separate molecules; ±0.5 kcal/mol)

reaction, barrier, reaction energy (kcal/mol)
O/C=C\S.c1c[nH]cn1>>O=C[C@@H](S)[C@@H]1CNC=N1  33.2  -8.2
O/C=C\S.c1c[nH]cn1>>O[C@@H](C=S)[C@H]1CNC=N1  58.9  -2.8
O/C=C/C1CC1.c1c[nH]cn1>>O[C@@H](CC1CC1)[C@@H]1C=NC=N1  43.8  -8.2
O/C=C/C1CC1.c1c[nH]cn1>>O=CC(C1CC1)N1C=CNC1  48.5  12.1
O/C=C/C1CC1.c1c[nH]cn1>>O[C@@H](C=C1CC1)[C@H]1CNC=N1  50.9  6.2
O/C=C/C1CC1.c1c[nH]cn1>>OCC(C1CC1)C1N=CC=N1  58.7  -7.3
C=CC(=C)C.O/C=C/S>>CC1=CC[C@@H](S)[C@H](O)C1  25.2  -45.1
C=CC(=C)C.O/C=C/S>>C=C[C@@H](C)C[C@@H](O)C=S  28.7  -19.1
C=CC(=C)C.CC(=O)O/C=C\O>>C=C(C)[C@@H](C)[C@@H](C=O)OC(C)=O  29.7  -29.0
C=CC(=C)C.CC(=O)O/C=C\O>>CC(=O)O[C@@H]1CC(C)=CC[C@@H]1O  31.1  -45.6
C=CC(=C)C.CC(=O)O/C=C\O>>C=CC(C)(C)C(C=O)OC(C)=O  31.5  -27.1
C=CC(=C)C.CC(=O)O/C=C\O>>CC(=O)OC(C=O)CC=C(C)C  45.4  -30.4
C=CC(=C)C.CC(=O)O/C=C\O>>C=C(C)CCO/C=C\OC(C)=O  59.9  -8.4
C=CC(=C)C.O/C=C/Br>>C=C(C)[C@@H](C)[C@H](Br)C=O  23.2  -31.9
C=CC(=C)C.CC(=O)C/C=C\O>>C=C(C)CCC(C=O)CC(C)=O  34.4  -25.2
C=CC(=C)C.CC(=O)C/C=C\O>>C=C[C@@H](C)C[C@@H](C=O)CC(C)=O  37.0  -22.9
C=CC(=C)C.CC(=O)C/C=C\O>>C=C(C)[C@@H](C)[C@H](O)/C=C/C(C)=O  37.3  -18.9
C=CC(=C)C.CC(=O)C/C=C\O>>C=C(C)CCO/C=C\CC(C)=O  61.0  -7.8
C=CC(=C)C.CC(=O)/C=C\O>>CC(=O)[C@@H]1CC(C)=CC[C@@H]1O  27.6  -32.1
C=CC(=C)C.CC(=O)/C=C\O>>CC1=CCC(C)(/C=C\O)OC1  35.6  -11.3
C=CC(=C)C.CC(=O)/C=C\O>>C=CC(C)(C)C(C=O)C(C)=O  38.9  -13.4
C=CC(=C)C.CC(=O)/C=C\O>>C=CC(=C)CC(O)/C=C(/C)O  59.0  -1.8
C=CC(=C)C.CC(=O)/C=C\O>>C=C(C)C(C)OC(C)=C=CO  65.2  21.2
C=CC(=C)C.CP(C)/C=C/O>>CC1=CC[C@@H](P(C)C)[C@H](O)C1  26.6  -39.2